Computed reactant, transition state and product (gas phase, no zero-point energy; ±0.6 kcal/mol)

C=C(/C=C/CF)OCCl → FCC1C=C(OCCl)C1 (ring closure (ring of 4))

17
reactant, positions in Å
C 1.19 0.86 1.78
C 0.40 0.93 0.71
C -0.48 -0.14 0.23
C -0.13 -1.43 0.21
C -1.03 -2.54 -0.21
F -2.25 -2.05 -0.63
O 0.30 2.14 0.05
C 0.25 2.05 -1.35
Cl 1.03 3.49 -2.03
H 1.18 -0.03 2.40
H 1.81 1.69 2.06
H -1.47 0.14 -0.11
H 0.87 -1.72 0.52
H -1.21 -3.22 0.62
H -0.60 -3.10 -1.03
H 0.80 1.18 -1.72
H -0.77 2.04 -1.72

17
transition state, 38.4 kcal/mol above the reactant
C 0.60 0.40 1.53
C 0.23 0.86 0.24
C -0.36 -0.18 -0.44
C 0.10 -1.32 0.28
C -0.78 -2.50 0.56
F -2.10 -2.10 0.73
O 0.53 2.12 -0.17
C 0.35 2.33 -1.54
Cl 1.09 3.86 -1.98
H -0.18 0.03 2.17
H 1.49 0.78 2.02
H -1.10 -0.17 -1.22
H 1.16 -1.53 0.32
H -0.47 -3.02 1.46
H -0.76 -3.20 -0.28
H 0.83 1.53 -2.12
H -0.71 2.40 -1.79

17
product, 2.4 kcal/mol relative to the reactant
C 0.67 -0.05 1.25
C 0.38 0.69 -0.02
C 0.05 -0.38 -0.76
C 0.29 -1.32 0.41
C -0.88 -2.11 0.91
F -1.97 -1.28 1.14
O 0.48 2.02 -0.22
C 0.10 2.39 -1.52
Cl 0.28 4.13 -1.66
H -0.02 0.16 2.06
H 1.70 -0.01 1.60
H -0.27 -0.54 -1.78
H 1.14 -2.00 0.27
H -0.64 -2.60 1.86
H -1.19 -2.87 0.19
H 0.74 1.92 -2.26
H -0.95 2.14 -1.69

Bond lengths, start to saddle to product (Å; atoms in order): C1–C4 3.07, 2.18, 1.57